Calculated relative energies of isomers, kcal/mol (electronic energies, gas phase; best shapes found; ±0.6 kcal/mol)

| isomer | energy |
|---|---|
| C[C@H]1C(Cl)=NC[C@H]1C | 0.0 |
| C=C(CC)/C(Cl)=N/C | 14.8 |
| C=N/C(Cl)=C(/C)CC | 18.6 |
| C/C=C(C)/C(Cl)=N\C | 19.7 |
| CCC1(C)CN=C1Cl | 20.9 |